Lowest calculated barriers found (gas phase, no zero-point energy; products apart; closed-shell steps only)

reaction, barrier, reaction energy (eV)
CC/C=N\CCC(C)[SiH3]>>CCCN1CCC(C)[SiH2]1  2.07 ± 0.03  -1.35 ± 0.03
CC/C=N\CCC(C)[SiH3]>>C=C(C)[SiH3].C=NCCC  2.32 ± 0.03  0.98 ± 0.03
CC/C=N\CCC(C)[SiH3]>>C=C[SiH3].CC/C=N\CC  3.96 ± 0.09  1.01 ± 0.03
C=C=C(Br)/C(=C\C)CF>>C=C/C(Br)=C(\C=C)CF  1.25 ± 0.03  -0.56 ± 0.03
C=C=C(Br)/C(=C\C)CF>>C=C1C(Br)=C(CF)C1C  1.55 ± 0.03  -0.38 ± 0.03
C=C=C(Br)/C(=C\C)CF>>Br.C=C=C=C(C=C)CF  1.93 ± 0.03  1.07 ± 0.03
C=C=C(Br)/C(=C\C)CF>>C=CC1(CF)C(C)=C1Br  2.17 ± 0.03  0.68 ± 0.03
C=C=C(Br)/C(=C\C)CF>>C=C=C(Br)C(=C)C=C.F  3.29 ± 0.03  0.48 ± 0.03
C=C=C(Br)/C(=C\C)CF>>C#C/C(Br)=C(/CC)CF  3.44 ± 0.03  0.03 ± 0.03
CCN(C)C(C)(C)C(C)N>>C.CCN(C)C(C)(C)C=N  3.81 ± 0.09  0.60 ± 0.03
CCN(C)C(C)(C)C(C)N>>CC=N.CCN(C)C(C)C  4.07 ± 0.03  0.75 ± 0.03
CCN(C)C(C)(C)C(C)N>>C.C=C(C(C)N)N(C)CC  4.09 ± 0.09  0.62 ± 0.03
C#CCC(=C)CN(C)CC>>C#CCN(C)CC.C=C=C  3.07 ± 0.03  1.65 ± 0.03
C#CCC(=C)CN(C)CC>>CCN(C)CC1=CC=CC1  3.07 ± 0.03  -1.47 ± 0.03
CCC[C@@H](C=S)[C@H](S)CC>>C/C=C/[C@@H](CS)[C@H](S)CC  2.39 ± 0.03  -0.01 ± 0.03
CCC[C@@H](C=S)[C@H](S)CC>>CC[C@@H](S)[C@H]1CCCSC1  2.66 ± 0.09  -0.77 ± 0.03
CCC[C@@H](C=S)[C@H](S)CC>>CCC/C(=C\S)C(S)CC  2.75 ± 0.03  -0.06 ± 0.03
CCC[C@@H](C=S)[C@H](S)CC>>CCC=S.CCCCC=S  3.28 ± 0.03  0.96 ± 0.03
CC(C)(C)C1(C)CC1=S>>CC(C=C=S)C(C)(C)C  2.25 ± 0.03  -0.51 ± 0.03
CC(C)(C)C1(C)CC1=S>>C=C(C)C.CC1=C(S)C1  2.70 ± 0.03  1.63 ± 0.03